Isomers, calculated energies in kcal/mol (gas phase, no zero-point energy; best shapes found; machine-learned potential, ±0.6 kcal/mol)

isomer,energy
CCC(=O)/C(P)=C\S,0.0
CCC(=O)C1(P)CS1,0.8
CCC(=O)C(=P)CS,2.6
C=[S+]/C(P)=C(\[O-])CC,28.1